Calculated relative energies of isomers, eV (gas phase, no zero-point energy; best shapes found; ±0.02 eV)

isomer,energy
CC1(C)S/C1=C/C=O,0.00
CC1(C)C(=S)[C@H]2O[C@H]21,1.21
CC(C)=COC=C=S,1.24